[R]C1=CCCS1(=O)=O ([1,3] hydrogen shift): calculated barriers against R (gas phase, electronic energies; closed-shell steps only; lowest routes found; machine-learned potential)

R = cyanomethyl: N#CCC1=CCCS1(=O)=O → N#CCC1=CCC=S1(=O)O

barrier, kcal/mol
O=S1(=O)CCC=C1C1CCC1 → O=S1(O)=CCC=C1C1CCC1: 65.0 ± 0.8
O=S1(=O)CCC=C1F → O=S1(O)=CCC=C1F: 65.2 ± 0.6
O=S1(=O)CCC=C1C(F)F → O=S1(O)=CCC=C1C(F)F: 65.4 ± 0.7
CC1=CCCS1(=O)=O → CC1=CCC=S1(=O)O: 64.6 ± 0.6
O=S1(=O)CCC=C1C1CC1 → O=S1(O)=CCC=C1C1CC1: 64.6 ± 0.7
CC(=O)NC1=CCCS1(=O)=O → CC(=O)NC1=CCC=S1(=O)O: 70.9 ± 0.8
O=S1(=O)CCC=C1Oc1ccccc1 → O=S1(O)=CCC=C1Oc1ccccc1: 66.2 ± 1.0
CC(=O)CC1=CCCS1(=O)=O → CC(=O)CC1=CCC=S1(=O)O: 65.0 ± 0.8
O=S1(=O)C=CCC1 → O=S1(O)=CCC=C1: 64.5 ± 0.5
N#CCC1=CCCS1(=O)=O → N#CCC1=CCC=S1(=O)O: 68.3 ± 0.7
C[Si](C)(C)C1=CCCS1(=O)=O → C[Si](C)(C)C1=CCC=S1(=O)O: 64.5 ± 0.8
CC(=O)C1=CCCS1(=O)=O → CC(=O)C1=CCC=S1(=O)O: 64.9 ± 0.7
NC(=O)C1=CCCS1(=O)=O → NC(=O)C1=CCC=S1(=O)O: 71.7 ± 0.7
O=S1(=O)CCC=C1OC(F)(F)F → O=S1(O)=CCC=C1OC(F)(F)F: 66.9 ± 0.8
CCC1=CCCS1(=O)=O → CCC1=CCC=S1(=O)O: 64.6 ± 0.6
O=S1(=O)CCC=C1CCO → O=S1(O)=CCC=C1CCO: 68.0 ± 0.7
CC#CC1=CCCS1(=O)=O → CC#CC1=CCC=S1(=O)O: 64.6 ± 0.7
O=S1(=O)CCC=C1C(F)(F)F → O=S1(O)=CCC=C1C(F)(F)F: 64.9 ± 0.8